[R]C1C(=O)NC(=O)C1CF ([1,3] hydrogen shift): calculated barriers against R (gas phase, electronic energies; closed-shell steps only; lowest routes found; from a machine-learned potential, ±0.04 eV)

R = acetyl: CC(=O)[C@@H]1C(=O)NC(=O)[C@H]1CF → CC(=O)[C@@H]1C(=O)N=C(O)[C@H]1CF

barrier, eV
CP(C)[C@@H]1C(=O)NC(=O)[C@H]1CF → CP(C)[C@@H]1C(=O)N=C(O)[C@H]1CF: 2.40
CS[C@@H]1C(=O)NC(=O)[C@H]1CF → CS[C@@H]1C(=O)N=C(O)[C@H]1CF: 2.40
O=C1CC(CF)C(=O)N1 → O=C1CC(CF)C(O)=N1: 2.41
CC(C)[C@@H]1C(=O)NC(=O)[C@H]1CF → CC(C)[C@@H]1C(=O)N=C(O)[C@H]1CF: 2.45
CC(=O)[C@@H]1C(=O)NC(=O)[C@H]1CF → CC(=O)[C@@H]1C(=O)N=C(O)[C@H]1CF: 2.48